Isomers by computed energy, kcal/mol (gas phase, electronic energies; best shapes found; from a machine-learned potential)

| isomer | energy |
|---|---|
| N=CC(O)OCCl | 0 |
| N/C=C(/O)OCCl | 7 ± 1 |
| N[C@@H]1O[C@@H]1OCCl | 14 ± 1 |

| isomer | energy |
|---|---|
| CC1=NC=CNC1F | 0 |
| CC1=NCCN=C1F | 2 ± 1 |
| CC1=C(F)NCC=N1 | 11 ± 1 |
| C=C/N=C(/C)C(=N)F | 18 ± 1 |

| isomer | energy |
|---|---|
| C[SiH]1C=C(C=O)COC1 | 0 |
| O=C[C@H]1COC[Si@@H]2C[C@H]12 | 27 ± 1 |
| C=C(C=O)[C@H]1C[Si@H]1CO | 30 ± 1 |
| O/C=C1\COC[Si@@H]2C[C@H]12 | 35 ± 1 |
| O[C@H]1C[Si@@H]2C=C1COC2 | 35 ± 1 |
| O/C=C1/CC[SiH]=COC1 | 38 ± 1 |
| OCC1=CC[SiH]=COC1 | 44 ± 1 |

| isomer | energy |
|---|---|
| NCCCNC(=S)C=S | 0 |
| NCCC/N=C1\SC1S | 22 ± 1 |
| NCCC/N=C(/S)C=S | 23 ± 1 |
| NCC/C=[NH+]/C([S-])=C\S | 27 ± 1 |

| isomer | energy |
|---|---|
| CN/C(=[NH+]/[O-])C(O)C=S | 0 |
| CNC(C=O)(C=S)NO | 5 ± 1 |
| CN[C@@]1(C=S)NO[C@@H]1O | 11 ± 1 |
| CN1[C@H](S)[C@@]12NO[C@@H]2O | 25 ± 1 |

| isomer | energy |
|---|---|
| CC1CC=C(C(=O)N=S)O1 | 0 |
| CC/C=C\C(=O)C(=O)N=S | 4 ± 2 |
| C/C=C\CC(=O)C(=O)N=S | 6 ± 2 |
| C=CCCC(=O)C(=O)N=S | 7 ± 2 |
| C=CC/C=C(\O)C(=O)N=S | 8 ± 2 |